Ring opening, calculated (electronic energies, gas phase; closed-shell steps only)

barrier, reaction energy in kcal/mol
CC#CC1(O)OC(SN)=C1C → CC#C/C(O)=C(/C)C(=O)SN: 12 ± 1, -35 ± 1
S=C1[C@H]2NN[C@@H]1N2 → N=[NH+]C1NC=C1[S-]: 41 ± 1, 24 ± 2
CCC#CCC1CN1 → [CH2-]/[NH+]=C\CC#CCC: 52 ± 1, 22 ± 1
O[C@]12N=C[C@H]1[C@@H]2Cl → OC1=NC=CC1Cl: 14 ± 1, -55 ± 1
O=C(Br)C1=NCN1Br → C=N/C(=N/Br)C(=O)Br: 22 ± 1, -10 ± 1
CC1=CNO1 → CC(=O)C=N: 19 ± 1, -60 ± 1
N#C[C@H](F)[C@]1(P)C=CC1 → C=C/C=C(/P)C(F)C#N: 36 ± 1, -9 ± 1
CC1(CN)C=CN1 → C/C(=C/C=N)CN: 30 ± 1, -17 ± 1
Cl/N=C1\ON2NNCC12 → [O-]/C(=N\Cl)C1CN[NH+]=N1: 1 ± 1, -21 ± 1
CS[C@]1(C)C(F)=C[C@H]1Br → CS/C(C)=C(F)/C=C/Br: 30 ± 1, -7 ± 1
C=N[C@]1(F)OC[C@@]12N[C@@]2(C)F → C=NC1(F)OC/C1=[NH+]/[C-](C)F: 45 ± 1, 28 ± 1
CCC1=C([SiH3])NO1 → CCC(=O)C(=N)[SiH3]: 19 ± 1, -55 ± 1